Easiest reactions found, calculated (electronic energies, gas phase; ±0.02 eV)

NC1=C(O)CC1=O

| product | barrier (eV) | reaction energy (eV) | kind |
|---|---|---|---|
| C=C(O)C(N)=C=O | 1.14 | 0.43 | ring opening |
| N=C1[C@@]2(O)C[C@@]12O | 2.23 | 1.81 |  |
| CC(=O)C(N)=C=O | 3.22 | -0.30 |  |